Calculated barriers (electronic energies, gas phase; closed-shell steps only)

# C=C(P)C(C)(O)SC

| product | barrier (kJ/mol) |
|---|---|
| C/C(O)=C(\C)P.C=S | 164 ± 2 |
| C=C(P)C(C)=O.CS | 186 ± 2 |
| C=C1PC1(C)SC.O | 252 ± 2 |
| CS[C@]1(C)O[C@]1(C)P | 288 ± 3 |
| C=CP.CSC(C)=O | 341 ± 2 |
| C.C=C(P)C(=O)SC | 358 ± 2 |

* * *

# NN/C=C(\F)C(O)Cl

| product | barrier (kJ/mol) |
|---|---|
| Cl.NN/C=C(\F)C=O | 83 ± 2 |
| N/[NH+]=C\[C@H](F)[C@H]([O-])Cl | 262 ± 2 |
| [NH3+]N/[C-]=C(\F)C(O)Cl | 270 ± 2 |

* * *

# C[C@H]1C[C@H]([SiH3])C1(C)C

| product | barrier (kJ/mol) |
|---|---|
| C=C[SiH3].CC=C(C)C | 265 ± 9 |
| C=CC.CC(C)=C[SiH3] | 286 ± 9 |
| CC(C)=CC(C)C[SiH3] | 356 ± 2 |
| C=C(C)C([SiH3])CCC | 391 ± 2 |

* * *

# CN1OSC(C)(N)SS1

| product | barrier (kJ/mol) |
|---|---|
| C/N=[S+]\SC(C)(N)S[O-] | 35 ± 3 |
| CN1OSC(C)(N)S1=S | 166 ± 9 |
| CC(=N)SSN(C)OS | 190 ± 3 |